Ring closure (ring of 4), calculated barrier and reaction energy (gas phase, electronic energies; closed-shell steps only; from a machine-learned potential, ±2 kJ/mol)

barrier, reaction energy in kJ/mol
C=CC(=C=NC)CC>>CCC1=CC/C1=N\C  138  -9
C=C/N=C1\SC1(C)O>>C[C@@]1(O)S[C@]12CC=N2  195  19
C/C=N/C1=C(N)CCO1>>C[C@@H]1N=C2OCC[C@]21N  202  88
N=C1C(=C=O)CC1O>>O=C1NC2=C1CC2O  214  177
C=C/C=C\OC(=S)C(N)O>>N[C@@H](O)C(=S)O[C@@H]1C=CC1  217  36
C=CC1=NOCC1Cl>>ClC1CON2CC=C12  219  164